Calculated start, saddle point and product (electronic energies, gas phase; ±2 kJ/mol)

NCCC(=O)C(=O)CN → NCC1(O)NCCC1=O

19
reactant, positions in Å
C 0.25 1.98 1.26
C -0.46 0.79 0.65
O -1.64 0.77 0.40
C 0.42 -0.43 0.33
O 1.62 -0.36 0.49
C -0.26 -1.65 -0.24
N 0.89 1.58 2.51
C -0.03 -1.67 -1.75
N -0.46 -0.40 -2.31
H 0.94 2.38 0.51
H -0.51 2.73 1.46
H -1.32 -1.62 -0.02
H 0.18 -2.53 0.22
H 1.75 1.08 2.31
H 1.12 2.40 3.05
H -0.55 -2.54 -2.17
H 1.03 -1.79 -1.94
H -1.44 -0.24 -2.14
H -0.32 -0.38 -3.31

19
transition state, 147 kJ/mol above the reactant
C 0.47 1.69 0.31
C -0.33 0.40 0.23
O -1.63 0.40 0.64
C 0.39 -0.84 0.76
O 1.16 -0.88 1.68
C -0.04 -2.02 -0.11
N 0.65 2.08 1.69
C -0.13 -1.39 -1.50
N -0.61 -0.01 -1.24
H 1.41 1.55 -0.25
H -0.12 2.46 -0.20
H -1.02 -2.35 0.23
H 0.66 -2.84 -0.05
H 1.18 1.37 2.18
H 1.16 2.95 1.75
H -0.80 -1.90 -2.18
H 0.86 -1.34 -1.95
H -1.68 0.09 -0.72
H -0.35 0.66 -1.96

19
product, -14 kJ/mol relative to the reactant
C 0.55 1.49 0.13
C -0.51 0.39 0.15
O -1.64 0.90 0.81
C 0.06 -0.88 0.81
O 0.36 -0.97 1.97
C 0.19 -1.95 -0.25
N 0.86 1.99 1.47
C 0.06 -1.17 -1.55
N -0.86 -0.09 -1.17
H 1.42 1.08 -0.40
H 0.15 2.31 -0.47
H -0.65 -2.64 -0.13
H 1.12 -2.51 -0.13
H 0.99 1.22 2.11
H 1.71 2.53 1.45
H -0.36 -1.75 -2.36
H 1.05 -0.80 -1.86
H -2.37 0.31 0.58
H -0.90 0.66 -1.85

Changing bonds at start, saddle and product (Å; atoms numbered as listed): N9-H18 1.01, 1.19, 2.35; C2-N9 3.19, 1.56, 1.45; O3-H18 2.74, 1.39, 0.96


CC(C)(F)C(=O)CCl → C=C(C)C(=O)CCl.F (loss of hydrogen fluoride)

16
reactant, positions in Å
C -1.60 -0.47 0.72
C -0.42 -0.19 -0.18
C 0.10 -1.43 -0.87
F -0.85 0.71 -1.16
C 0.69 0.48 0.62
O 1.11 -0.04 1.63
C 1.26 1.79 0.12
Cl 2.27 1.46 -1.31
H -1.30 -1.14 1.53
H -2.40 -0.94 0.14
H -1.98 0.45 1.16
H -0.72 -1.91 -1.42
H 0.48 -2.13 -0.13
H 0.89 -1.18 -1.57
H 1.90 2.21 0.89
H 0.48 2.48 -0.19

16
transition state, 256 kJ/mol above the reactant
C -1.68 -0.59 0.65
C -0.32 -0.44 0.06
C 0.12 -1.29 -0.97
F -0.80 0.97 -1.29
C 0.64 0.41 0.86
O 0.72 0.14 2.04
C 1.44 1.54 0.25
Cl 2.69 0.88 -0.83
H -1.58 -1.26 1.51
H -2.35 -1.04 -0.08
H -2.07 0.36 0.99
H -0.51 -2.12 -1.22
H 1.18 -1.38 -1.14
H -0.29 -0.25 -1.58
H 1.94 2.06 1.06
H 0.79 2.18 -0.34

16
product, +45 kJ/mol relative to the reactant
C -1.41 -1.17 0.93
C -0.32 -0.56 0.11
C -0.14 -0.83 -1.19
F -1.19 2.10 -1.37
C 0.59 0.37 0.85
O 0.42 0.58 2.03
C 1.72 1.08 0.12
Cl 3.03 -0.07 -0.24
H -0.99 -1.75 1.75
H -2.04 -1.82 0.32
H -2.03 -0.40 1.38
H -0.79 -1.51 -1.71
H 0.68 -0.41 -1.76
H -1.14 1.18 -1.23
H 2.12 1.84 0.79
H 1.39 1.53 -0.81

Changing bonds at start, saddle and product (Å; atoms numbered as listed): C2-F4 1.40, 2.01, 3.16; C3-H14 1.09, 1.28, 2.25; F4-H14 2.60, 1.35, 0.92